Loss of fluoromethane: 4 computed examples (gas phase, electronic energies; products apart; closed-shell steps only; ±0.5 kcal/mol)

barrier, reaction energy in kcal/mol
CPC(=O)CF>>CF.CP=C=O  78.7  15.3
CCC(O)(P)CF>>CCC(=O)P.CF  93.1  11.9
CC(C)=CF>>C#CC.CF  121.3  39.9
CCOC(F)(F)N(C)C>>CCO/C(F)=N/C.CF  98.5  22.6